Easiest reactions found, calculated (gas phase, electronic energies; ±0.6 kcal/mol)

Start: C=C1CC(C)C(=O)N1

| product | reaction energy (kcal/mol) | barrier (kcal/mol) |
|---|---|---|
| C=C1CC(C)C(O)=N1 | 13 | 53 |
| CC1=NC(=O)C(C)C1 | 4 | 74 |
| C=C1CC(C)=C(O)N1 | 27 | 82 |
| CC1=[NH+]C([O-])=C(C)C1 | 34 | 84 |
| C=C1[CH-]C(C)C(=O)[NH2+]1 | 75 | 95 |
| C=C(CCC)N=C=O | 15 | 102 |